Calculated reactions (gas phase, electronic energies; relative to separate molecules; closed-shell steps only)

**FB(F)F.N#CC1CO1**
1. N#CC(F)COB(F)F; barrier 32.8 ± 0.7 kcal/mol
2. N#CC(CF)OB(F)F; barrier 35.6 ± 0.7 kcal/mol
3. F[B-](F)(F)N[C]C1C=[O+]1; barrier 87.8 ± 2.1 kcal/mol  (addition)
**NCC1CO1.c1cc[nH]c1**
1. NCC(O)Cn1cccc1; barrier 53.0 ± 0.7 kcal/mol
2. C1=CN[C@@H](NC[C@@H]2CO2)C1; barrier 65.8 ± 0.7 kcal/mol  (addition)
3. NC[C@@H]1O[C@H]1[C@@H]1C=CCN1; barrier 66.5 ± 0.7 kcal/mol  (addition)
4. NC[C@@H]1O[C@H]1[C@H]1C=CCN1; barrier 66.7 ± 0.7 kcal/mol  (addition)
5. NC[C@@]1([C@@H]2C=CCN2)CO1; barrier 68.1 ± 0.7 kcal/mol  (addition)
6. NC[C@@H]1O[C@@H]1[C@@H]1C=CCN1; barrier 70.0 ± 0.7 kcal/mol  (addition)
7. C1=C[C@@H](NC[C@H]2CO2)CN1; barrier 71.7 ± 0.7 kcal/mol  (addition)
**CC#CC#CC1(C)CC1**
1. CC#C/C=C1/[C@@H]2C[C@]12C; barrier 92.5 ± 2.0 kcal/mol
**C1O[C@@H]1[C@@H]1CO1.CN**
1. CN[C@@H](CO)[C@@H]1CO1; barrier 46.1 ± 0.6 kcal/mol
2. CNCO/C=C\CO; barrier 70.1 ± 0.6 kcal/mol
**C/C=C/NCC**
1. C=C.CCC=N; barrier 58.9 ± 0.5 kcal/mol  (loss of ethylene)
2. CC/C=N/CC; barrier 65.0 ± 0.4 kcal/mol  ([1,3] hydrogen shift)
3. [CH2-]/[NH+]=C\C(C)C; barrier 78.6 ± 0.5 kcal/mol  ([1,4] shift of a group)
4. C.C=N/C=C/C; barrier 86.9 ± 2.0 kcal/mol  (loss of methane)
**C[C@@]1(F)[C@H](/N=C\Cl)[C@@H]1O**
1. CC(F)(C=O)/C=[NH+]/[CH-]Cl; barrier 26.2 ± 0.8 kcal/mol
2. C[C@@]1(F)[C@@H]2N=CO[C@@H]21.Cl; barrier 38.1 ± 0.6 kcal/mol  (loss of hydrogen chloride)
3. C=C(F)C(O)/C=N/CCl; barrier 55.0 ± 0.6 kcal/mol
4. C=C1[C@@H](O)[C@H]1/N=C\Cl.F; barrier 70.0 ± 0.6 kcal/mol  (loss of hydrogen fluoride)
**NC1CO1.O**
1. NC(O)CO; barrier 48.2 ± 0.3 kcal/mol
**Clc1ccc(C2CO2)cc1**
1. O=CCc1ccc(Cl)cc1; barrier 52.5 ± 2.1 kcal/mol
2. CC(=O)c1ccc(Cl)cc1; barrier 64.5 ± 2.1 kcal/mol
3. O=C/C=C1/C=CC(Cl)=CC1; barrier 80.6 ± 2.2 kcal/mol
4. ClC12C=CC(=COC1)C=C2; barrier 100.1 ± 0.8 kcal/mol  ([1,5] shift of a group)